Calculated barriers (gas phase, no zero-point energy; relative to separate molecules; closed-shell steps only; machine-learned potential, ±0.8 kcal/mol)

reactant: F/C(Br)=C\[SH:1].FC1=[C:4](F)[N:3]1[NH2:2]
product: FC1=[N:3][C:4]1(F)[S:1]/C=C(\F)Br.[NH3:2]
bonds: broken S1–H5, N2–N3; formed S1–C4, H5–N2
barrier: 5.9 kcal/mol

reactant: CCC/[C:1](=N/N)[S:2][CH2:3]OC
product: CCC/[CH:1]=N/N.CO[CH:3]=[S:2]
bonds: broken C1–S2, C3–H4; formed C1–H4
barrier: 72.3 kcal/mol